Isomers, calculated energies in kJ/mol (gas phase, electronic energies; best shapes found; ±3 kJ/mol)

CC(O)COCC(N)=O  0
C[C@@H](O)C[C@@H](O)C(=N)O  4
C[C@@H]1CO[C@H]([C@@H](N)O)O1  49
CC(O)CO/C=C(\N)O  102
CC(O)CO/C=C(\[NH3+])[O-]  181